Addition, calculated barrier (gas phase, electronic energies; relative to separate molecules; closed-shell steps only)

barrier in kcal/mol
C=CO.CC#CCC=O>>C=COC(O)CC#CC  36.7 ± 0.4
CC(=O)CC(=O)O.N>>CC(=O)CC(N)(O)O  34.0 ± 0.6
O=CCBr.c1cc[nH]c1>>O[C@H](CBr)[C@@H]1C=CN=C1  37.5 ± 0.6
N=CC(=O)C=O.N[C@H]1O[C@]1(O)S>>N=C[C@](O)(C=O)N[C@H]1O[C@]1(O)S  29.9 ± 0.8
CC(=O)OC(F)(F)F.O=COO>>C=C(OC(O)OO)OC(F)(F)F  48.2 ± 0.8
CC(=O)Oc1ccccc1.CCO>>CC(=O)O[C@@H]1C=C[C@@H](CCO)C=C1  78.6 ± 0.5
C=CC=C.O=CCB(O)O>>C=CC(=C)C(O)CB(O)O  72.4 ± 0.7
C=C/C=C/OC.COCC(C)=O>>COC=C=CCOC(C)COC  61.7 ± 0.5
C=CO.CC#CCC=O>>CC#CCC(O)CC=O  14.9 ± 0.4
C=P.O=CCB(O)O>>CPOB(O)CC=O  37.0 ± 0.6
CC(=O)c1ccc(F)cc1.N>>CC(=O)[C@H]1C=CC(F)=C[C@@H]1N  64.8 ± 0.8
CC(=O)O.CC=O>>CC(=O)OC(C)O  7.5 ± 0.3
C1=CCC=C1.CN(C)CC=O>>CN(C)/C=C\OC1CC=CC1  40.4 ± 0.8
CC1=CCCB1.ON=C=S>>C[C@H]1BCC[C@@H]1C(=S)N=O  34.5 ± 0.7
C=COC.CC(=O)OC(F)(F)F>>C=C(OC(C)OC)OC(F)(F)F  36.8 ± 0.8